Lowest calculated barriers found (gas phase, electronic energies; ±0.5 kcal/mol)

# C/C([O-])=C/c1ccc(C)cc1

| product | barrier (kcal/mol) | reaction energy (kcal/mol) | kind |
|---|---|---|---|
| C=C(O)[CH-]c1ccc(C)cc1 | 53 | 29 | [1,3] hydrogen shift |